Calculated relative energies of isomers, kcal/mol (gas phase, no zero-point energy; best shapes found)

| isomer | energy |
|---|---|
| C=CC(=N)C#N | 0.0 |
| C=C=C(N)C#N | 17.9 ± 0.4 |
| N#CC1=CCN1 | 19.3 ± 0.4 |
| N=C1C=CC1=N | 21.1 ± 0.4 |
| N=C1[C]NC=C1 | 36.3 ± 0.4 |
| [NH-]C1=CC[N+]#C1 | 68.9 ± 2.0 |